Calculated reactions, lowest barriers found (gas phase, electronic energies; machine-learned potential, ±2 kJ/mol)

From COC#CC(=N)O

| product | reaction energy (kJ/mol) | barrier (kJ/mol) |
|---|---|---|
| COC#CC(N)=O | -47 | 143 |